Computed reactions, easiest found (gas phase, no zero-point energy; reactants and products apart)

Reactions of C1O[C@@H]1[C@H]1CO1.N
1. N[C@@H](CO)[C@H]1CO1; ΔE = -120 ± 2 kJ/mol   barrier 207 ± 2 kJ/mol
2. NC[C@@H](O)[C@@H]1CO1; ΔE = -126 ± 2 kJ/mol   barrier 212 ± 2 kJ/mol
Reactions of C1O[C@@H]1[C@@H]1CO1.C=CN(C)C
1. C=C[N+](C)(C)[C@@H](C[O-])[C@@H]1CO1; ΔE = 74 ± 3 kJ/mol   barrier 225 ± 3 kJ/mol
Reactions of CS.O=C(O)C1CO1
1. CSC(O)(O)C1CO1; ΔE = -3 ± 2 kJ/mol   barrier 171 ± 2 kJ/mol  (addition)
2. OC(O)(CS)C1CO1; ΔE = -17 ± 2 kJ/mol   barrier 338 ± 2 kJ/mol  (addition)
Reactions of CC1CO1.[SiH4]
1. CCCO[SiH3]; ΔE = -262 ± 1 kJ/mol   barrier 221 ± 2 kJ/mol
2. C=CC.O[SiH3]; ΔE = -205 ± 2 kJ/mol   barrier 222 ± 3 kJ/mol
3. CC(C)O[SiH3]; ΔE = -276 ± 1 kJ/mol   barrier 238 ± 2 kJ/mol
4. CC(O)C[SiH3]; ΔE = -178 ± 1 kJ/mol   barrier 284 ± 9 kJ/mol
Reactions of CC1(C(=O)Cl)CC=N1
1. C=C/N=C(/C)C(=O)Cl; ΔE = -14 ± 2 kJ/mol   barrier 132 ± 2 kJ/mol  (ring opening)
2. C#N.C=C(C)C(=O)Cl; ΔE = -7 ± 2 kJ/mol   barrier 176 ± 9 kJ/mol  (retro-[2+2] cycloaddition)
3. CC1(Cl)CC=NC1=O; ΔE = -97 ± 2 kJ/mol   barrier 237 ± 2 kJ/mol
4. C[C@@]12C=CN1[C@@]2(O)Cl; ΔE = 183 ± 2 kJ/mol   barrier 265 ± 2 kJ/mol
Reactions of C=C(C)C1CO1.CNC
1. CN(C)C(C)(C)C1CO1; ΔE = -79 ± 3 kJ/mol   barrier 193 ± 3 kJ/mol  (addition)
Reactions of CC1(P)CN=C(O)N1
1. CC1(P)CNC(=O)N1; ΔE = -64 ± 2 kJ/mol   barrier 171 ± 2 kJ/mol  ([1,3] hydrogen shift)
2. CC(=P)C/N=C(\N)O; ΔE = 33 ± 2 kJ/mol   barrier 213 ± 2 kJ/mol
3. CC(N)(P)CN=C=O; ΔE = 8 ± 2 kJ/mol   barrier 215 ± 2 kJ/mol
4. CC1=NC(O)=NC1.P; ΔE = 61 ± 2 kJ/mol   barrier 242 ± 2 kJ/mol
5. CC1=[PH2]NC(O)=NC1; ΔE = 139 ± 2 kJ/mol   barrier 274 ± 2 kJ/mol  ([1,2] shift of a group)
6. CC1(P)CN=C([OH2+])[N-]1; ΔE = 290 ± 2 kJ/mol   barrier 328 ± 2 kJ/mol  ([1,3] hydrogen shift)
7. C=C(P)C/N=C(\N)O; ΔE = 48 ± 2 kJ/mol   barrier 339 ± 2 kJ/mol
Reactions of CCO.O=CC1CO1
1. CCO[C@@H](O)[C@@H]1CO1; ΔE = -57 ± 1 kJ/mol   barrier 129 ± 1 kJ/mol  (addition)
2. CCO[C@@H](O)[C@H]1CO1; ΔE = -70 ± 1 kJ/mol   barrier 139 ± 1 kJ/mol  (addition)
3. CCO[C@@H]1O[C@@H]1CO; ΔE = -55 ± 1 kJ/mol   barrier 163 ± 1 kJ/mol
4. CCOC(C=O)CO; ΔE = -115 ± 1 kJ/mol   barrier 189 ± 1 kJ/mol
5. CCOCC(O)C=O; ΔE = -130 ± 1 kJ/mol   barrier 200 ± 1 kJ/mol
6. C1CO1.CCOC=O; ΔE = -49 ± 1 kJ/mol   barrier 277 ± 1 kJ/mol
7. OCC[C@@H](O)[C@@H]1CO1; ΔE = -79 ± 1 kJ/mol   barrier 358 ± 8 kJ/mol  (addition)